[R]CS(=O)(=O)Cl with phosphaethene (addition): calculated barriers against R (electronic energies, gas phase; relative to separate molecules; lowest routes found; ±3 kJ/mol)

R = trimethylsilyl: C=P.C[Si](C)(C)CS(=O)(=O)Cl → CPOS(=O)(Cl)=C[Si](C)(C)C

R,barrier / kJ/mol,reaction energy / kJ/mol
methylsulfinyl,151,22
acetamido,164,47
4-methoxyphenyl,152,34
chloromethyl,155,36
allyl,160,42
carboxy,131,-11
2-furyl,144,28
benzyl,159,45
trimethylsilyl,147,20
isopropyl,177,41
ethyl,157,46
4-(trifluoromethyl)phenyl,147,28